Computed reactions, easiest found (electronic energies, gas phase; relative to separate molecules; products apart, ions in contact)

reaction, barrier, reaction energy (kJ/mol)
C1=CCC=C1.NCN=C=S>>N/C=N\C(=S)C1CC=CC1,154 ± 3,-86 ± 3
C1=CCC=C1.NCN=C=S>>N/C=N/C(=S)C1C=CCC1,160 ± 3,-84 ± 3
C1=CCC=C1.NCN=C=S>>N/C=N/C(=S)C1CC=CC1,160 ± 3,-84 ± 3
C1=CCC=C1.NCN=C=S>>S=C=NCNC1CC=CC1,231 ± 3,-59 ± 3
C=CC=C.S=C=NCS>>S=C1CC=CCN1CS,133 ± 3,-144 ± 3
C=CC=C.S=C=NCS>>C=CC(C)C(=S)/N=C\S,155 ± 3,-57 ± 3
C=CC=C.S=C=NCS>>C=CCCC(=S)/N=C\S,161 ± 3,-54 ± 3
C=CC=C.S=C=NCS>>C=CC(C)SCN=C=S,170 ± 9,-96 ± 3
C=CC=C.S=C=NCS>>C/C=C/CSCN=C=S,188 ± 9,-97 ± 3
C=CC=C.S=C=NCS>>C=CCCSCN=C=S,220 ± 3,-88 ± 3
C=C(C)/N=C(\F)ON(C)CC>>C=C(C)NC(=O)F.C=NCC,111 ± 3,-175 ± 3
CNC.NC(=O)CN=C=S>>CN(C)C(N)(O)CN=C=S,144 ± 3,0 ± 3
CNC.NC(=O)CN=C=S>>C=NC=S.C[NH2+]C.N#C[O-],214 ± 3,97 ± 3